Calculated reactions, lowest barriers found (gas phase, no zero-point energy; reactants and products apart; from a machine-learned potential, ±0.7 kcal/mol)

Reactions of CC1=C2SNC2=CO1.O/N=C1/CCO1
- C[C@H]1OC=C2NS[C@]21[C@@]1(N=O)CCO1: ΔE = +5 kcal/mol; barrier 43 kcal/mol

Reactions of CN1NSC1=O.CNC(Cl)OC
- COC(Cl)N(C)C(=O)N(C)NS: ΔE = -16 kcal/mol; barrier 28 kcal/mol

Reactions of C=CC1C(C)=C1C(=O)F
- CC1=C=C(F)OCC=C1: ΔE = +11 kcal/mol; barrier 32 kcal/mol
- C=C=C(/C=C\C)C(=O)F: ΔE = -18 kcal/mol; barrier 32 kcal/mol
- C=CC1C(=C)/C1=C(\O)F: ΔE = +21 kcal/mol; barrier 50 kcal/mol
- C=CC1=C(C)C1=C=O.F: ΔE = +38 kcal/mol; barrier 69 kcal/mol
- C=CC1=C(C)C/1=C(/O)F: ΔE = +26 kcal/mol; barrier 73 kcal/mol